Computed barriers and reaction energies (gas phase, no zero-point energy; products apart; ±3 kJ/mol)

C[C@]12C[C@:1](NO)(NN1)[O:2]2 → CC1([O-:2])C[C:1](NO)=[NH+]N1 (ring opening): broken C1-O2; barrier 64 kJ/mol, ΔE 39 kJ/mol

C[C@:1]12C[C@](NO)(NN1)[O:2]2 → C[C:1]1=[NH+]NC(NO)([O-:2])C1 (ring opening): broken C1-O2; barrier 83 kJ/mol, ΔE 17 kJ/mol

C[C@]12C[C@:1](NO)([NH:2]N1)[O:3]2 → CC1([OH:3])C[C:1](NO)=[N:2]N1 (rearrangement): broken C1-O3, N2-H4; formed O3-H4; barrier 137 kJ/mol, ΔE -126 kJ/mol

C[C@@:1]12NN[C@@:3](NO)([CH2:2]1)[O:4]2 → C[C:1](NN[C:3](NO)=[O:4])=[CH2:2] (rearrangement): broken C1-O4, C2-C3; barrier 200 kJ/mol, ΔE -125 kJ/mol

C[C@]12C[C@:1]([NH:2][OH:3])(NN1)[O:4]2 → C[C@]12C[C@:1]([OH:3])(NN1)[NH:2][O:4]2 (rearrangement): broken C1-O4, N2-O3; formed C1-O3, N2-O4; barrier 268 kJ/mol, ΔE -98 kJ/mol

CC(S)C1=C=[C:1](C)[CH2:4][CH2:3][O:2]1 → CC(S)C(C#[C:1]C)=[O:2].[CH2:3]=[CH2:4] (retro-[4+2] cycloaddition): broken C1-C4, O2-C3; barrier 153 kJ/mol, ΔE 20 kJ/mol

CC1=C=[C:1](C(C)S)[O:2][CH2:3][CH2:4]1 → CC(C#[C:1]C(C)S)=[CH2:4].[O:2]=[CH2:3] (retro-[4+2] cycloaddition): broken C1-O2, C3-C4; barrier 166 kJ/mol, ΔE 44 kJ/mol

CC(S)[C:2]1=C=[C:1](C)[CH2:5][CH2:4][O:3]1 → CC(S)[C:2]#C[C:1](C)([CH:4]=[O:3])[CH3:5] (rearrangement): broken C2-O3, C4-C5, C4-H6; formed C1-C4, C5-H6; barrier 330 kJ/mol, ΔE -76 kJ/mol